Calculated reactions (gas phase, electronic energies; closed-shell steps only; from a machine-learned potential)

reactant: CCC(C)(C)BCN
product: CCC(C)CBCN
barrier: 27.4 ± 0.6 kcal/mol

reactant: CCC(C)(C)BCN
product: CCB(CN)C(C)C
barrier: 40.4 ± 0.6 kcal/mol

reactant: CNC(N)(CBr)C(C)C
product: CNC(=[NH2+])CC(C)C.[Br-]
barrier: 45.3 ± 0.7 kcal/mol

reactant: CNC(N)(CBr)C(C)C
product: CNCC(N)(Br)C(C)C
barrier: 58.4 ± 0.7 kcal/mol

reactant: CNC(N)(CBr)C(C)C
product: CC(C)C(=N)CBr.CN
barrier: 58.5 ± 0.6 kcal/mol

reactant: CNC(N)(CBr)C(C)C
product: C/N=C(/CBr)C(C)C.N
barrier: 59.2 ± 0.6 kcal/mol

reactant: CNC(N)(CBr)C(C)C
product: CNC(CBr)=C(C)C.N
barrier: 74.4 ± 0.7 kcal/mol

reactant: CCC(C)OC#N
product: C=CCC.N=C=O
barrier: 34.1 ± 0.5 kcal/mol

reactant: CCC(C)OC#N
product: C/C=C\C.N=C=O
barrier: 34.6 ± 0.5 kcal/mol

reactant: CCC(C)OC#N
product: CCC(C)N=C=O
barrier: 51.9 ± 0.5 kcal/mol

reactant: CCC(C)OC#N
product: C=CCC.N#CO
barrier: 52.9 ± 0.5 kcal/mol

reactant: CCC(C)OC#N
product: CC1CCC(=N)O1
barrier: 85.4 ± 0.5 kcal/mol

reactant: C[C@@H]1C(=S)[C@H](N)C[C@H]1Cl
product: C[C@H]1[C@H](Cl)CC(=[NH2+])[C@H]1[S-]
barrier: 27.9 ± 0.6 kcal/mol

reactant: C[C@@H]1C(=S)[C@H](N)C[C@H]1Cl
product: CC1=CCC(N)C1=S.Cl
barrier: 50.0 ± 0.6 kcal/mol

reactant: C[C@@H]1C(=S)[C@H](N)C[C@H]1Cl
product: CC1=C(S)[C@H](N)C[C@H]1Cl
barrier: 50.4 ± 0.6 kcal/mol

reactant: C[C@@H]1C(=S)[C@H](N)C[C@H]1Cl
product: C[C@H]1C=C[C@@H](N)C1=S.Cl
barrier: 59.5 ± 0.6 kcal/mol

reactant: C[C@@H]1C(=S)[C@H](N)C[C@H]1Cl
product: C=C(Cl)C(C)/C(S)=C/N
barrier: 63.5 ± 2.1 kcal/mol

reactant: C[C@@H]1C(=S)[C@H](N)C[C@H]1Cl
product: C[C@H]1C[C@@H](N)C(=S)[C@@H]1Cl
barrier: 71.2 ± 0.6 kcal/mol

reactant: C=CC=C=C(CC(C)C)NC
product: C=C/C=C\[C-](CC(C)C)[NH+]=C
barrier: 36.0 ± 0.8 kcal/mol

reactant: CC(O)(O)NC=O
product: CC(=O)O.N=CO
barrier: 20.1 ± 0.5 kcal/mol

reactant: CC(O)(O)NC=O
product: CC(=O)NC=O.O
barrier: 44.2 ± 0.5 kcal/mol

reactant: CC(O)(O)NC=O
product: C/C(O)=N/C=O.O
barrier: 49.1 ± 0.5 kcal/mol

reactant: CC(O)(O)NC=O
product: CC(=N)O.O=CO
barrier: 66.1 ± 0.5 kcal/mol

reactant: C=C1NNC(C)(C)CO1
product: CC1=NNC(C)(C)CO1
barrier: 54.0 ± 0.6 kcal/mol

reactant: C=C1NNC(C)(C)CO1
product: CC1(C)COC2(C)NN12
barrier: 65.6 ± 0.7 kcal/mol

reactant: C=C1NNC(C)(C)CO1
product: C=C(C)COC(=C)NN
barrier: 72.9 ± 0.6 kcal/mol

reactant: C=C1NNC(C)(C)CO1
product: C=C=NNC(C)(C)CO
barrier: 75.6 ± 0.7 kcal/mol

reactant: C=C1NNC(C)(C)CO1
product: C#CNNC(C)(C)CO
barrier: 85.6 ± 0.6 kcal/mol

reactant: C=C1NNC(C)(C)CO1
product: C=C(NN=C(C)C)[OH+][CH2-]
barrier: 98.4 ± 0.7 kcal/mol

reactant: C=CC(SC)/C(=C/C)CN
product: C=CC(SC)/C(=C/[CH2-])C[NH3+]
barrier: 48.4 ± 0.7 kcal/mol

reactant: C=CC(SC)/C(=C/C)CN
product: C/C=C1\CN[C@@H](C)[C@@H]1SC
barrier: 55.0 ± 0.7 kcal/mol

reactant: C=CC(SC)/C(=C/C)CN
product: CS[C@@H]1[C@@H]2C[C@H](C)[C@]12CN
barrier: 59.3 ± 0.7 kcal/mol

reactant: C=CC(SC)/C(=C/C)CN
product: C=C[C@@H](SC)[C@@]1(CC)CN1
barrier: 79.3 ± 0.7 kcal/mol